Lowest calculated barriers found (gas phase, no zero-point energy; reactants and products apart; closed-shell steps only; machine-learned potential)

reaction, reaction energy, barrier (kcal/mol)
C/C=C(/C)C(C)(N)CBr>>C=C/C(C)=C(/C)N.CBr,15.4 ± 0.6,69.7 ± 0.6
CC/C(C)=C(/CCl)NC>>C.C=C(C)/C(CCl)=N/C,13.8 ± 0.6,65.9 ± 0.6
CC/C(C)=C(/CCl)NC>>CCC(C)=C=NC.CCl,25.7 ± 0.6,112.7 ± 0.6
BrCC1=CCC1.CN(O)C=O>>CN(O)[C@@H](O)[C@@H]1CC=C1CBr,-8.7 ± 0.8,44.8 ± 0.8
BrCC1=CCC1.CN(O)C=O>>CN(C=O)O[C@@H]1CC[C@H]1CBr,-20.5 ± 0.8,47.5 ± 0.8
BrCC1=CCC1.CN(O)C=O>>CN(O)COC1CC/C1=C/Br,6.5 ± 0.8,59.0 ± 0.8
CC1=C=NCCOC1=O>>C=COC(=O)C(C)C#N,-28.2 ± 0.6,34.9 ± 0.7
CC1=C=NCCOC1=O>>CC(=C=O)/C=N/CC=O,-5.7 ± 0.6,66.8 ± 0.7
CC1(C)CC(CN)ON1>>C=C1CC(C)(C)NO1.N,10.0 ± 0.6,77.5 ± 0.7
CC1(C)CC(CN)ON1>>CC1(C)CC(N)CON1,-1.4 ± 0.6,82.9 ± 0.7
CC1(C)CC(CN)ON1>>CC(C)(/C=C/CN)NO,13.1 ± 0.6,85.9 ± 0.6
CC1(C)CC(CN)ON1>>COC(CN)CC(C)=N,-16.9 ± 0.6,86.1 ± 2.1
C#CS[C@@H](F)[C@@H](C=N)CC>>C=C=S.CC/C(C=N)=C\F,4.5 ± 0.7,42.2 ± 0.7
C#CS[C@@H](F)[C@@H](C=N)CC>>N=C[C@H]1CCC[C]S[C@H]1F,13.8 ± 0.7,69.4 ± 2.1
C#CS[C@@H](F)[C@@H](C=N)CC>>C#CSC(F)/C(=C/N)CC,-1.1 ± 0.7,69.5 ± 0.7
C#CS[C@@H](F)[C@@H](C=N)CC>>C=C1S[C@@H](F)[C@@H](C=N)[C@@H]1C,-39.4 ± 0.7,79.1 ± 2.1